Easiest reactions found, calculated (gas phase, no zero-point energy; reactants and products apart; closed-shell steps only; from a machine-learned potential)

reaction, barrier, reaction energy (kJ/mol)
CN=[N+]=[N-].ClCC1CN1>>CN=[N+]=NCC([NH-])CCl  211 ± 9  +171 ± 9
CN=[N+]=[N-].ClCC1CN1>>C/N=N/N=C\CCl.C=N  265 ± 9  +16 ± 3
CN=[N+]=[N-].ClCC1CN1>>C/N=N/N1CC(CCl)N1  269 ± 3  +16 ± 3
CN=[N+]=[N-].ClCC1CN1>>C/N=[N+]1\CNC(CCl)[N-]1  272 ± 3  -60 ± 3
C=COC.C[Si](C)(C)C1CN1>>CO[C@H](C)N1C[C@@H]1[Si](C)(C)C  205 ± 3  -96 ± 3
C=COC.C[Si](C)(C)C1CN1>>COCCN1CC1[Si](C)(C)C  349 ± 4  -65 ± 3
C=COC.CP(C)C1CN1>>COCCC1(P(C)C)CN1  397 ± 4  -90 ± 3
C=COC.CSC1CN1>>CO[C@H](C)N1C[C@@H]1SC  225 ± 3  -86 ± 3
C=COC.CSC1CN1>>COCCN1CC1SC  264 ± 3  -64 ± 3